[R]CCC=O ([1,3] shift of a group): calculated barriers for 7 substituents R (gas phase, electronic energies; closed-shell steps only; lowest routes found)

R = methylthio: CSCCC=O → C=COCSC

barrier, kcal/mol
CN(C)CCC=O → C=COCN(C)C: 59.4 ± 0.5
CSCCC=O → C=COCSC: 79.0 ± 2.0
CP(C)CCC=O → C=COCP(C)C: 84.7 ± 2.1
CC(C)CCC=O → C=COCC(C)C: 89.7 ± 0.3
CCCCC=O → C=COCCC: 90.8 ± 0.2
CCC=O → C=COC: 94.9 ± 0.2
O=CCCC(F)(F)F → C=COCC(F)(F)F: 97.1 ± 2.1